Computed barriers and reaction energies (gas phase, electronic energies; reactants and products apart; machine-learned potential)

NCN(O)/[C:1](Cl)=C(\F)[O:2][CH2:3][SH:4]>>NCN(O)[CH:1](Cl)C(F)=[O:2].[CH2:3]=[S:4]
broken O2-C3, S4-H5; formed C1-H5
ΔE -35 ± 3 kJ/mol, barrier 118 ± 3 kJ/mol

O=[C:3]1[C@H](O)[C@@H:2]1N=[O:1]>>O=[C:3]1C(O)[CH:2]=N[O:1]1
broken C2-C3; formed O1-C3
ΔE -274 ± 2 kJ/mol, barrier 11 ± 2 kJ/mol

O=C1[C@@H:2](N=[O:1])[C@H:3]1[OH:4]>>O=C(/[CH:2]=N\[OH:1])[CH:3]=[O:4]
broken C2-C3, O4-H5; formed O1-H5
ΔE -187 ± 2 kJ/mol, barrier 14 ± 2 kJ/mol

O=N[C@@H:1]1C(=[O:2])[C@@H:3]1[OH:4]>>O=N/[CH:1]=C(\[OH:2])[CH:3]=[O:4]
broken C1-C3, O4-H5; formed O2-H5
ΔE -154 ± 9 kJ/mol, barrier 19 ± 2 kJ/mol

O=C1[C@@H:2]([N:1]=O)[C@H:3]1[OH:4]>>O=[NH+:1]/[CH:2]=C(/[O-])[CH:3]=[O:4]
broken C2-C3, O4-H5; formed N1-H5
ΔE -184 ± 2 kJ/mol, barrier 34 ± 2 kJ/mol

CC(=N)c1ccc([N+](=O)[O-])[cH:2][cH:1]1.C[N:3]=[N+]=[N-:4]>>CC(=N)C1=CC=C([N+](=O)[O-])[C@H:2]2[C@@H:1]1[N:3](C)N=[N:4]2
formed C1-N3, C2-N4
ΔE 19 ± 5 kJ/mol, barrier 141 ± 5 kJ/mol

CC(=N)[c:1]1ccc([N+](=O)[O-])c[cH:2]1.C[N:3]=[N+]=[N-:4]>>CC(=N)[C@:1]12C=CC([N+](=O)[O-])=C[C@H:2]1[N:4]=N[N:3]2C
formed C1-N3, C2-N4
ΔE 39 ± 5 kJ/mol, barrier 147 ± 5 kJ/mol